Cycloaddition, calculated barrier and reaction energy (electronic energies, gas phase; relative to separate molecules; machine-learned potential, ±1.1 kcal/mol)

barrier, reaction energy in kcal/mol
- C=P.O=C1C=C(c2ccncc2)C(=O)N1 → O=C1NC(=O)[C@H]2CP[C@H]3C=NC=CC3=C12: 11.3, -24.0
- O=C1C=C(c2ccccc2)C(=O)N1.O=[O+][O-] → O=C1C=C(C2=CC=C[C@H]3OOO[C@@H]23)C(=O)N1: 11.7, -24.4
- C=P.Nc1ccc(C2=CC(=O)NC2=O)cc1 → NC1=C[C@H]2PC[C@H]3C(=O)NC(=O)C3=C2C=C1: 12.1, -21.3
- COc1ccc(C2=CC(=O)NC2=O)cc1.O=[O+][O-] → COC1=C[C@H]2OOO[C@@]2(C2=CC(=O)NC2=O)C=C1: 12.8, -20.3
- N#Cc1ccc(C2=CC(=O)NC2=O)cc1.O=[O+][O-] → N#CC1=CC=C(C2=CC(=O)NC2=O)[C@H]2OOO[C@@H]12: 13.0, -23.4
- O=C1C=C(c2ccncc2)C(=O)N1.O=[O+][O-] → O=C1C=C([C@]23C=CN=C[C@H]2OOO3)C(=O)N1: 14.1, -16.2
- N=C=NCOc1ccccc1.O=[O+][O-] → N=C=NCO[C@]12C=CC=C[C@H]1OOO2: 16.3, -25.1
- C=[N+](C)[O-].O=C1C=C(c2ccc(Cl)cc2)C(=O)N1 → CN1C[NH+]2C(=O)C(O1)C(c1ccc(Cl)cc1)=C2[O-]: 33.7, 27.7